Calculated reactions, lowest barriers found (gas phase, no zero-point energy; reactants and products apart)

reaction, barrier, reaction energy (kcal/mol)
C=CCCCS.C=NC1[BH-]2C=[N+]21 >> C=NC1=[N+]2[BH-]1C2CCCCCS  18.9 ± 0.8  -26.9 ± 0.8
O=C=C(Cl)C12CN1O2 >> C=NC(=O)C(Cl)=C=O  13.2 ± 2.1  -80.8 ± 0.6
O=C=C(Cl)C12CN1O2 >> C=C(N=O)C(Cl)=C=O  26.8 ± 2.1  -31.1 ± 0.6
O=C=C(Cl)C12CN1O2 >> O=C1ON2CC2=C1Cl  36.2 ± 0.6  -19.4 ± 0.6
CC#CC(=C=CC)C(=O)CS >> CC#CC1(/C=C\C)SCC1=O  34.0 ± 2.1  -10.0 ± 0.8
CC#CC(=C=CC)C(=O)CS >> CC=C=C1C(=O)CS/C1=C/C  43.9 ± 0.9  -31.0 ± 0.8
CC#CC(=C=CC)C(=O)CS >> C/C=C1/C2=C(C)OC(CS)=C21  60.5 ± 0.8  25.0 ± 0.8
CC#CC(=C=CC)C(=O)CS >> C=S.CC#CC(=C=CC)C=O  79.7 ± 2.1  30.8 ± 0.8
FC1=C(S)CC1.NC1(N)CCO1 >> N[C@]1(N[C@@]2(F)CC[C@@H]2S)CCO1  47.9 ± 0.8  -27.9 ± 0.8
CNC(F)(OC)/C(C)=C(/S)Cl >> C/N=C(OC)\C(C)=C(\S)Cl.F  34.9 ± 0.8  5.3 ± 0.8
CNC(F)(OC)/C(C)=C(/S)Cl >> CNC(F)(OC)C(C)=C=S.Cl  48.0 ± 0.8  12.6 ± 0.8
CNC(F)(OC)/C(C)=C(/S)Cl >> CN[C@](F)(OC)[C@@H](C)C(=S)Cl  52.5 ± 0.8  -5.9 ± 0.8
Cl/C=N/CN1C=CN1 >> N=C/C=N/C/N=C/Cl  23.7 ± 0.6  -38.2 ± 0.6
Cl/C=N/CN1C=CN1 >> C=N[C@H](Cl)[C@@H]1C=NN1  41.2 ± 0.7  -9.6 ± 0.6
Cl/C=N/CN1C=CN1 >> ClCN1CN2N=CC12  48.9 ± 0.9  8.0 ± 0.6
C[C@H]1C[C@H](P)N1 >> CC(N)CC=P  41.3 ± 0.4  -9.1 ± 0.4
C[C@H]1C[C@H](P)N1 >> CC1CC=N1.P  55.0 ± 0.5  19.8 ± 0.4
C[C@H]1C[C@H](P)N1 >> C=CP.CC=N  60.5 ± 2.0  11.5 ± 0.4
C[C@H]1C[C@H](P)N1 >> C=CCC(N)P  70.3 ± 0.4  -5.4 ± 0.4
C[C@H]1C[C@H](P)N1 >> CC(C)NC=P  75.0 ± 0.4  -13.7 ± 0.4
BC(=C)[C@H](C=O)[C@@H](O)Cl >> BC(=C)/C=C/O.O=CCl  35.5 ± 0.6  16.8 ± 0.6
BC(=C)[C@H](C=O)[C@@H](O)Cl >> BC(=C)C(C=O)C=O.Cl  37.0 ± 0.6  14.2 ± 0.6
BC(=C)[C@H](C=O)[C@@H](O)Cl >> BC(=C)[C@@H]1[C@@H](O)O[C@H]1Cl  54.9 ± 0.7  10.6 ± 0.6
BC(=C)[C@H](C=O)[C@@H](O)Cl >> BC(=C)CC=O.O=CCl  88.7 ± 0.6  13.2 ± 0.6